Calculated reactions, lowest barriers found (gas phase, electronic energies; products apart; machine-learned potential, ±0.02 eV)

reactant: C[C@H](O)O[C@]1(N)NP1
product: CC(O)O/C(N)=[NH+]/[PH-]
barrier: 0.77 eV
reaction energy: 0.00 eV

reactant: C[C@H](O)O[C@]1(N)NP1
product: CC1OPC(N)(N)O1
barrier: 2.08 eV
reaction energy: -1.25 eV

reactant: C[C@H](O)O[C@]1(N)NP1
product: CC=O.NC1(O)NP1
barrier: 2.12 eV
reaction energy: 0.51 eV

reactant: C[C@H](O)O[C@]1(N)NP1
product: CC(O)O.NC1=PN1
barrier: 2.21 eV
reaction energy: 1.11 eV

reactant: C[C@H](O)O[C@]1(N)NP1
product: CC(O)O.N=C1NP1
barrier: 2.58 eV
reaction energy: 0.84 eV